Lowest calculated barriers found (gas phase, electronic energies; reactants and products apart; machine-learned potential)

{"reactant": "C=C(CCC)CC(C)Cl", "reactions_kcal_mol": [{"product": "C=C(/C=C\\C)CCC.Cl", "reaction_energy": 19.6, "barrier": 54.9, "error": 0.6, "type": "loss of hydrogen chloride"}, {"product": "C=CCC(=C)CCC.Cl", "reaction_energy": 21.3, "barrier": 55.6, "error": 0.6, "type": "loss of hydrogen chloride"}, {"product": "C=C.C=C(C)CC(C)Cl", "reaction_energy": 25.0, "barrier": 59.8, "error": 0.6, "type": "loss of ethylene"}, {"product": "C=C(C)CCC.C=CCl", "reaction_energy": 27.1, "barrier": 62.7, "error": 0.6}, {"product": "C[C@@H](Cl)C[C@]1(C)C[C@@H]1C", "reaction_energy": 5.2, "barrier": 80.6, "error": 2.1}, {"product": "CCC[C@@H]1CC[C@@H](Cl)C1", "reaction_energy": -14.0, "barrier": 107.1, "error": 0.7}]}

{"reactant": "C=C(Cl)C#CC.ONCPCS", "reactions_kcal_mol": [{"product": "CC(Cl)=C=C(C)SCPCNO", "reaction_energy": -23.6, "barrier": 39.8, "error": 2.2, "type": "addition"}, {"product": "CC#CC(C)(Cl)N(O)CPCS", "reaction_energy": -23.8, "barrier": 41.1, "error": 2.2, "type": "addition"}]}

{"reactant": "CC1[BH2-][O+]=C(C#CBr)C1=O", "reactions_kcal_mol": [{"product": "C[C@@H]1BOC2=C=C(Br)O[C@H]21", "reaction_energy": -8.6, "barrier": 52.3, "error": 0.8}, {"product": "BOC(=C=CBr)C(=O)C=C", "reaction_energy": -19.1, "barrier": 64.0, "error": 0.8}, {"product": "CC1=C(O)C(C#CBr)=[O+][BH2-]1", "reaction_energy": -9.7, "barrier": 66.3, "error": 0.9}, {"product": "BC(C)C(=O)C#CC(=O)Br", "reaction_energy": 1.1, "barrier": 79.7, "error": 0.7}]}